Calculated reaction path (gas phase, no zero-point energy; from a machine-learned potential, ±0.02 eV)

C=CC(=O)OC.[Cl-] → C=CC(=O)[O-].CCl (substitution at carbon)

Reactant (Å):
C -1.0 1.3 2.4
C -0.9 0.3 1.5
C 0.1 0.4 0.4
O 0.8 1.4 0.2
O -0.1 -0.6 -0.4
C 0.8 -0.6 -1.6
H -1.7 1.2 3.2
H -0.4 2.2 2.3
H -1.5 -0.6 1.5
H 1.9 -0.7 -1.2
H 0.7 0.3 -2.2
H 0.6 -1.5 -2.2
Cl 0.7 -3.2 -3.9

Transition state (Å), 0.94 eV above it:
C -0.8 1.5 2.4
C -1.0 0.4 1.6
C -0.1 0.2 0.4
O 0.8 1.1 0.1
O -0.4 -0.8 -0.3
C 0.7 -1.1 -1.9
H -1.4 1.6 3.3
H -0.0 2.2 2.2
H -1.7 -0.3 1.8
H 1.6 -1.0 -1.4
H 0.3 -0.2 -2.4
H 0.2 -2.0 -2.0
Cl 1.9 -1.5 -3.8

Product (Å), at 0.34 eV:
C -1.1 1.0 2.5
C -1.3 0.0 1.7
C -0.5 -0.2 0.4
O 0.4 0.6 0.2
O -0.8 -1.3 -0.2
C 1.4 -0.4 -2.3
H -1.8 1.2 3.4
H -0.4 1.8 2.3
H -2.1 -0.7 1.9
H 2.3 -0.3 -1.6
H 1.0 0.5 -2.5
H 0.7 -1.1 -1.9
Cl 2.2 -1.1 -3.8

Bond lengths, start to saddle to product (Å; atoms in order): O5–C6 1.45, 1.98, 3.18; C6–Cl13 3.47, 2.26, 1.81